[R]C(C)(O)OC (loss of water): computed barriers against R (gas phase, no zero-point energy; products apart; closed-shell steps only; lowest routes found; from a machine-learned potential, ±1.7 kJ/mol)

R = cyclopropyl: COC(C)(O)C1CC1 → C=C(OC)C1CC1.O

| R | barrier relative to R = H (kJ/mol) | reaction energy (kJ/mol) |
|---|---|---|
| 2-hydroxyethyl | -40 | +79 |
| trimethylsilyl | -40 | +51 |
| dimethylphosphino | -36 | +61 |
| methoxy | -27 | +100 |
| methylthio | -22 | +74 |
| isopropyl | -21 | +70 |
| isopropenyl | -18 | +63 |
| ethyl | -17 | +73 |
| 2-furyl | -15 | +63 |
| 2-thienyl | -15 | +67 |
| methoxymethyl | -4 | +77 |
| 4-fluorophenyl | -4 | +70 |
| H | 0 | +79 |
| fluoromethyl | 0 | +79 |
| cyanomethyl | +8 | +78 |
| 2-oxopropyl | +10 | +87 |
| cyclopropyl | +12 | +78 |
| carboxymethyl | +12 | +89 |
| difluoromethyl | +14 | +86 |
| phenoxy | +14 | +98 |
| trifluoromethoxy | +16 | +104 |
| formyl | +18 | +70 |
| acetyl | +18 | +74 |
| trifluoromethyl | +23 | +101 |
| aminomethyl | +23 | +92 |
| chloro | +31 | +100 |
| cyclobutyl | +33 | +73 |
| 4-methylphenyl | +34 | +69 |
| allyl | +38 | +82 |
| methoxycarbonyl | +50 | +79 |
| fluoro | +63 | +118 |
(R = H: 283 kJ/mol)